Calculated start, saddle point and product (electronic energies, gas phase; from a machine-learned potential, ±0.6 kcal/mol)

COC[C@@H]1C[C@@H]1Cl → C=CC(Cl)COC

Reactant (Å):
C 2.473 -0.744 0.707
O 1.337 -0.789 -0.125
C 0.217 -0.203 0.502
C -0.944 -0.325 -0.431
C -1.136 0.716 -1.504
C -2.100 0.626 -0.367
Cl -2.150 1.901 0.840
H 2.756 0.287 0.936
H 3.286 -1.229 0.174
H 2.295 -1.274 1.648
H 0.416 0.849 0.735
H 0.008 -0.718 1.448
H -1.205 -1.345 -0.683
H -0.446 1.546 -1.487
H -1.476 0.413 -2.482
H -3.087 0.235 -0.551

Transition state (Å), 55.6 kcal/mol above it:
C 2.469 -0.883 0.730
O 1.263 -1.031 0.006
C 0.269 -0.164 0.492
C -1.026 -0.530 -0.128
C -1.209 1.220 -1.652
C -1.883 0.373 -0.765
Cl -2.574 1.386 1.146
H 2.835 0.145 0.675
H 3.197 -1.549 0.275
H 2.332 -1.155 1.779
H 0.521 0.887 0.330
H 0.129 -0.288 1.575
H -1.325 -1.568 -0.035
H -0.183 1.504 -1.484
H -1.702 1.570 -2.546
H -2.868 0.029 -1.036

Product (Å), at -7.1 kcal/mol:
C 2.309 -0.541 0.511
O 0.987 -0.736 0.058
C 0.073 0.019 0.816
C -1.325 -0.300 0.330
C -0.846 0.800 -1.873
C -1.675 0.172 -1.044
Cl -2.474 0.457 1.498
H 2.600 0.511 0.433
H 2.958 -1.141 -0.119
H 2.417 -0.858 1.552
H 0.268 1.094 0.715
H 0.148 -0.240 1.877
H -1.498 -1.371 0.417
H 0.183 1.000 -1.612
H -1.184 1.112 -2.851
H -2.695 -0.029 -1.346

Changing bonds at start, saddle and product (Å; atoms numbered as listed): C4–C5 1.51, 2.33, 2.51; C6–Cl7 1.76, 2.27, 2.68; C4–Cl7 2.83, 2.77, 1.80


COC/[NH+]=C(/C)COC → C=O.C=[NH+]C(C)COC (loss of formaldehyde)

Reactant (Å):
C -0.651 -0.373 0.962
C -0.341 -0.734 2.364
N -1.291 0.710 0.701
C -0.137 -1.284 -0.121
O 1.229 -0.985 -0.187
C 1.940 -1.931 -0.987
H 0.733 -0.900 2.445
H -0.832 -1.678 2.600
H -0.656 0.026 3.074
H -1.551 1.293 1.492
H -0.638 -1.136 -1.080
H -0.315 -2.317 0.194
H 1.864 -2.928 -0.552
H 2.975 -1.610 -0.995
H 1.549 -1.943 -2.005
C -1.624 1.352 -0.608
O -1.069 2.601 -0.629
C 0.323 2.608 -0.965
H -1.275 0.701 -1.406
H -2.706 1.451 -0.633
H 0.630 3.646 -0.956
H 0.908 2.044 -0.237
H 0.468 2.186 -1.959

Transition state (Å), 29.9 kcal/mol above it:
C -0.352 0.069 0.738
C 0.033 -0.218 2.173
N -1.717 0.417 0.593
C 0.125 -0.989 -0.248
O 1.486 -0.741 -0.458
C 2.122 -1.789 -1.183
H 1.097 -0.433 2.224
H -0.517 -1.088 2.531
H -0.184 0.630 2.820
H -2.155 0.752 1.440
H -0.434 -0.953 -1.191
H -0.046 -1.979 0.191
H 1.999 -2.741 -0.665
H 3.175 -1.539 -1.239
H 1.709 -1.869 -2.190
C -2.069 1.138 -0.546
O -1.214 2.399 -0.484
C 0.021 2.184 -0.688
H -1.803 0.650 -1.479
H -3.087 1.498 -0.530
H 0.709 2.920 -0.289
H 0.287 1.007 0.437
H 0.346 1.473 -1.444

Product (Å), at 9.4 kcal/mol:
C -0.229 -0.074 0.275
C 0.238 0.297 1.667
N -1.681 0.165 0.183
C 0.017 -1.538 -0.075
O 1.392 -1.730 0.013
C 1.772 -3.051 -0.351
H 1.304 0.094 1.734
H -0.265 -0.306 2.424
H 0.062 1.351 1.866
H -2.254 -0.288 0.891
H -0.354 -1.746 -1.087
H -0.525 -2.193 0.624
H 1.292 -3.784 0.301
H 2.848 -3.111 -0.234
H 1.504 -3.257 -1.389
C -2.260 0.897 -0.685
O -0.242 3.000 -0.642
C 0.366 4.041 -0.775
H -1.656 1.406 -1.422
H -3.334 1.006 -0.653
H 0.439 4.765 0.044
H 0.231 0.564 -0.475
H 0.865 4.292 -1.718

Changing bonds at start, saddle and product (Å; atoms numbered as listed): C16–O17 1.37, 1.52, 2.92; C18–H22 1.09, 1.65, 3.49; C1–H22 3.12, 1.17, 1.09


NC(=O)[C@H]1O[C@H]1Br → NC(=O)C(Br)C=O

Reactant (Å):
C 1.612 -0.107 -0.012
O 0.937 -0.896 0.925
C 0.455 0.445 0.690
Br 1.519 -0.631 -1.845
C -0.878 0.603 0.013
N -1.540 -0.549 -0.215
O -1.284 1.714 -0.256
H 2.618 0.189 0.245
H 0.628 1.150 1.493
H -1.078 -1.426 -0.053
H -2.380 -0.516 -0.763

Transition state (Å), 42.4 kcal/mol above it:
C 1.494 -0.363 0.305
O 0.925 -1.347 0.889
C 0.522 0.684 0.455
Br 1.507 -0.213 -1.904
C -0.887 0.623 -0.034
N -1.517 -0.553 -0.102
O -1.329 1.712 -0.367
H 2.558 -0.178 0.414
H 0.745 1.589 1.015
H -1.009 -1.390 0.131
H -2.399 -0.586 -0.581

Product (Å), at -18.8 kcal/mol:
C 1.373 -0.490 0.690
O 0.870 -1.524 1.054
C 0.666 0.598 -0.083
Br 1.446 0.464 -1.868
C -0.855 0.598 -0.209
N -1.456 -0.607 -0.158
O -1.431 1.653 -0.381
H 2.435 -0.275 0.887
H 0.969 1.577 0.278
H -0.949 -1.398 0.204
H -2.459 -0.619 -0.192

Bond lengths, start to saddle to product (Å; atoms in order): C1–Br4 1.91, 2.21, 2.73; O2–C3 1.44, 2.12, 2.42; C3–Br4 2.95, 2.71, 1.95